Easiest reactions found, calculated (gas phase, no zero-point energy; products apart; from a machine-learned potential)

Reactant: O=C1SC2CCN=C12
Product: O=C=C1N=CCC1S
Barrier: 229 ± 2 kJ/mol
Reaction energy: 38 ± 2 kJ/mol

Reactant: O=C1SC2CCN=C12
Product: C1=CCCN=1.O=C=S
Barrier: 256 ± 9 kJ/mol
Reaction energy: 237 ± 9 kJ/mol

Reactant: O=C1SC2CCN=C12
Product: O=C(S)C1=CCC=N1
Barrier: 273 ± 3 kJ/mol
Reaction energy: -43 ± 2 kJ/mol

Reactant: O=C1SC2CCN=C12
Product: O=C(S)C1=NCC=C1
Barrier: 273 ± 2 kJ/mol
Reaction energy: -50 ± 2 kJ/mol

Reactant: O=C1SC2CCN=C12
Product: O=C=C1NCCC1=S
Barrier: 403 ± 9 kJ/mol
Reaction energy: 33 ± 2 kJ/mol

Reactant: C=C(C)C(C)C(=O)C#CC
Product: C/C=C(\C)CC(C)=C=C=O
Barrier: 132 ± 2 kJ/mol
Reaction energy: 8 ± 2 kJ/mol

Reactant: C=C(C)C(C)C(=O)C#CC
Product: C=C=C.CC#C/C(O)=C/C
Barrier: 293 ± 2 kJ/mol
Reaction energy: 190 ± 2 kJ/mol

Reactant: C=C(C)C(C)C(=O)C#CC
Product: C=C(C)/C(C)=C(/O)C#CC
Barrier: 295 ± 2 kJ/mol
Reaction energy: 27 ± 2 kJ/mol

Reactant: C=C(C)C(C)C(=O)C#CC
Product: CC1=CC(=O)C(C)C(C)=C1
Barrier: 309 ± 2 kJ/mol
Reaction energy: -181 ± 2 kJ/mol